Loss of hydrogen, calculated (gas phase, no zero-point energy; products apart; closed-shell steps only; from a machine-learned potential, ±0.5 kcal/mol)

(barrier, reaction energy; kcal/mol)
C=C=C(S)CC>>C#CC(=S)CC.[H][H]  64.9  33.4
CC/C=C(\O)[SiH](C)S>>CC/C=C1\O[Si]1(C)S.[H][H]  65.1  26.2
CN[SiH](F)C(C)(C)C>>CC(C)(C)[Si]1(F)CN1.[H][H]  93.4  52.1
BSC/C(C)=C/C>>C/C=C1\CBSC1.[H][H]  42.1  7.7
C[SiH2]CC(S)SC>>C[Si@@H]1CS[C@@H](S)C1.[H][H]  80.4  8.5
C=CCN[SiH](C)F>>C[Si]1(F)C=CCN1.[H][H]  71.0  7.3